Computed barriers and reaction energies (gas phase, no zero-point energy; products apart, ions in contact; closed-shell steps only)

reactant: CC([O-:1])[CH2:2][Cl:3]
product: CC1[O:1][CH2:2]1.[Cl-:3]
bonds: broken C2–Cl3; formed O1–C2
barrier: 0.16 ± 0.02 eV
reaction energy: -0.63 ± 0.02 eV

reactant: C[CH:1]([O-])[CH2:2][Cl:3]
product: C[C:1](=O)[CH3:2].[Cl-:3]
bonds: broken C1–H4, C2–Cl3; formed C2–H4
barrier: 0.78 ± 0.02 eV
reaction energy: -2.09 ± 0.02 eV

reactant: CC([O-:1])[CH2:2]Cl
product: CC([OH:1])[CH-:2]Cl
bonds: broken C2–H3; formed O1–H3
barrier: 1.58 ± 0.02 eV
reaction energy: 0.93 ± 0.02 eV

reactant: ClCC([CH3:1])[O-:2]
product: ClCC([CH2-:1])[OH:2]
bonds: broken C1–H3; formed O2–H3
barrier: 1.78 ± 0.02 eV
reaction energy: 1.15 ± 0.02 eV

reactant: C[CH:1](CCl)[O-:2]
product: C[C-:1](CCl)[OH:2]
bonds: broken C1–H3; formed O2–H3
barrier: 2.52 ± 0.02 eV
reaction energy: 1.56 ± 0.02 eV

reactant: OC1=C(Br)[O:1][CH2:2]C=C1
product: O/C(=C/C=[CH2:2])C(Br)=[O:1]
bonds: broken O1–C2
barrier: 0.96 ± 0.02 eV
reaction energy: -0.48 ± 0.02 eV

reactant: OC1=[C:1](Br)O[CH2:2]C=C1
product: OC1=CC=[CH:2]O[CH:1]1Br
bonds: broken C2–H3; formed C1–H3
barrier: 1.90 ± 0.02 eV
reaction energy: -0.40 ± 0.02 eV

reactant: O[C:1]1=[C:2](Br)O[CH2:3]C=[CH:4]1
product: O[C@@H:1]1[C@@:2]2(Br)O[CH:3]=C[C@@H:4]12
bonds: broken C3–H5; formed C1–H5, C2–C4
barrier: 2.42 ± 0.02 eV
reaction energy: 0.66 ± 0.02 eV

reactant: OC1=[C:1](Br)O[CH2:2][CH:3]=C1
product: OC1=C[CH2:3][C@@H:2]2O[C@:1]12Br
bonds: broken C2–H4; formed C1–C2, C3–H4
barrier: 3.10 ± 0.02 eV
reaction energy: 0.29 ± 0.02 eV

reactant: C[CH2:1][CH2:2][O:3]C(CF)=[NH:4]
product: C[CH:1]=[CH2:2].FCC(=[O:3])[NH2:4]
bonds: broken C1–H5, C2–O3; formed N4–H5
barrier: 2.12 ± 0.02 eV
reaction energy: 0.13 ± 0.02 eV

reactant: CCC[O:1][C:2](CF)=[NH:3]
product: CCC[OH:1].FC[C:2]#[N:3]
bonds: broken O1–C2, N3–H4; formed O1–H4
barrier: 3.00 ± 0.02 eV
reaction energy: 0.82 ± 0.02 eV

reactant: CCCOC(=[NH:1])[CH2:2]F
product: CCCO/C([NH2:1])=[CH:2]\F
bonds: broken C2–H3; formed N1–H3
barrier: 3.10 ± 0.02 eV
reaction energy: 0.81 ± 0.02 eV

reactant: CC[CH2:1][O:2][C:3](=N)CF
product: CC[CH:1]=[O:2].N=[CH:3]CF
bonds: broken C1–H4, O2–C3; formed C3–H4
barrier: 3.91 ± 0.02 eV
reaction energy: 0.93 ± 0.02 eV

reactant: N=[C:3](CF)[O:2]CC[CH3:1]
product: N=[C:3](CF)[CH2:1]CC[OH:2]
bonds: broken C1–H4, O2–C3; formed C1–C3, O2–H4
barrier: 4.53 ± 0.02 eV
reaction energy: 0.32 ± 0.02 eV

reactant: C[C:1](C)([CH2:2][Cl:3])[O:4]CCl
product: C[C:1](C)([CH2:2][O:4]CCl)[Cl:3]
bonds: broken C1–O4, C2–Cl3; formed C1–Cl3, C2–O4
barrier: 2.52 ± 0.03 eV
reaction energy: -0.07 ± 0.02 eV

reactant: C[C:2](CCl)([CH3:1])[O:3]CCl
product: C[C:2](CCl)=[CH2:1].ClC[OH:3]
bonds: broken C1–H4, C2–O3; formed O3–H4
barrier: 2.67 ± 0.02 eV
reaction energy: 0.74 ± 0.02 eV

reactant: C[C:1](C)([CH2:2]Cl)[O:3]CCl
product: C[C:1](C)=[CH:2]Cl.ClC[OH:3]
bonds: broken C1–O3, C2–H4; formed O3–H4
barrier: 2.81 ± 0.02 eV
reaction energy: 0.66 ± 0.03 eV

reactant: C[C:2](OCCl)([CH3:1])[CH2:3][Cl:4]
product: C[C:2](OCCl)([CH2:3][CH3:1])[Cl:4]
bonds: broken C1–C2, C3–Cl4; formed C1–C3, C2–Cl4
barrier: 2.91 ± 0.02 eV
reaction energy: -0.15 ± 0.02 eV

reactant: O=C1C=[CH:1][CH2:2]N1O
product: [O-]C1=C[CH2:1][CH:2]=[N+]1O
bonds: broken C2–H3; formed C1–H3
barrier: 1.91 ± 0.02 eV
reaction energy: 0.87 ± 0.02 eV

reactant: O=C1C=C[CH2:1][N:2]1[OH:3]
product: O=C1C=C[CH:1]=[N:2]1.[OH2:3]
bonds: broken C1–H4, N2–O3; formed O3–H4
barrier: 2.99 ± 0.02 eV
reaction energy: -0.52 ± 0.02 eV

reactant: O=C1C=[CH:1]CN1[OH:2]
product: [O-]C1=C[CH2:1]C[N+]1=[O:2]
bonds: broken O2–H3; formed C1–H3
barrier: 3.19 ± 0.02 eV
reaction energy: 1.33 ± 0.09 eV

reactant: O=[C:1]1C=CC[N:2]1[OH:3]
product: O=[C:1]1C=CC[NH:2][O:3]1
bonds: broken C1–N2, O3–H4; formed C1–O3, N2–H4
barrier: 3.32 ± 0.02 eV
reaction energy: 0.21 ± 0.02 eV

reactant: ON1CC=[CH:2]C1=[O:1]
product: ON1CC=[C:2]=C1[OH:1]
bonds: broken C2–H3; formed O1–H3
barrier: 3.50 ± 0.02 eV
reaction energy: 2.64 ± 0.02 eV

reactant: ON1C(=[O:1])C=C[CH2:2]1
product: On1c([OH:1])cc[cH:2]1
bonds: broken C2–H3; formed O1–H3
barrier: 4.32 ± 0.02 eV
reaction energy: 0.52 ± 0.02 eV

reactant: C=N[C@@](F)(CC)[C@:1](C)([OH:2])[Cl:3]
product: C=NC(F)(CC)[C:1](C)=[O:2].[ClH:3]
bonds: broken C1–Cl3, O2–H4; formed Cl3–H4
barrier: 1.69 ± 0.03 eV
reaction energy: 0.52 ± 0.03 eV

reactant: CC[C@:2](F)(N=[CH2:1])[C@@:3](C)(Cl)[OH:4]
product: CC/[C:2](F)=N/[CH3:1].C[C:3](Cl)=[O:4]
bonds: broken C2–C3, O4–H5; formed C1–H5
barrier: 2.19 ± 0.03 eV
reaction energy: 0.14 ± 0.03 eV

reactant: C=N[C@@:1]([C@](C)(O)Cl)([F:2])[CH2:3]C
product: C=N/[C:1](C(C)(O)Cl)=[CH:3]\C.[FH:2]
bonds: broken C1–F2, C3–H4; formed F2–H4
barrier: 2.26 ± 0.03 eV
reaction energy: 0.83 ± 0.03 eV

reactant: C[C@@](O)(Cl)[C@@:2](F)(N=[CH2:1])[CH2:3][CH3:4]
product: CC(O)(Cl)/[C:2](F)=N/[CH3:1].[CH2:3]=[CH2:4]
bonds: broken C2–C3, C4–H5; formed C1–H5
barrier: 2.57 ± 0.03 eV
reaction energy: 1.04 ± 0.03 eV

reactant: C=N[C@](F)(CC)[C@@:1](Cl)([CH3:2])[OH:3]
product: C=NC(F)(CC)[C:1](Cl)=[O:3].[CH4:2]
bonds: broken C1–C2, O3–H4; formed C2–H4
barrier: 4.08 ± 0.03 eV
reaction energy: 0.54 ± 0.03 eV